Calculated reactions, lowest barriers found (electronic energies, gas phase; relative to the pair in contact; products in contact; ±0.6 kcal/mol)

Reactions of C=[N+]([O-])[O-].O=C(F)CO
- C[N+](=O)[O-].O=C(F)C[O-]: Ea = 15.9 kcal/mol; reaction energy +13.7 kcal/mol
- C=[N+]([O-])OC([O-])(F)CO: Ea = 50.0 kcal/mol; reaction energy +11.2 kcal/mol
- C=[N+]([O-])F.O=C([O-])CO: Ea = 51.7 kcal/mol; reaction energy +4.6 kcal/mol